Calculated reactions, lowest barriers found (electronic energies, gas phase; products apart, ions in contact; closed-shell steps only)

From CC#CCCBr
1. Br.C=CC#CC; energy change 19 ± 1 kcal/mol, barrier 59 ± 1 kcal/mol  (loss of hydrogen bromide)
2. Br.C=C=C1CC1; energy change 40 ± 1 kcal/mol, barrier 68 ± 1 kcal/mol  (loss of hydrogen bromide)
3. CC1=CC1CBr; energy change 18 ± 1 kcal/mol, barrier 77 ± 1 kcal/mol
4. C=C=C(C)CBr; energy change 1 ± 1 kcal/mol, barrier 80 ± 2 kcal/mol  ([1,3] shift of a group)
5. C#CC.C=CBr; energy change 30 ± 1 kcal/mol, barrier 117 ± 1 kcal/mol


From CSCCC1CC1
1. CSC(C)C1CC1; energy change -2 ± 1 kcal/mol, barrier 91 ± 1 kcal/mol


From CN(C)CCc1ccc(F)cc1
1. C=NC.CCc1ccc(F)cc1; energy change 14 ± 1 kcal/mol, barrier 87 ± 2 kcal/mol
2. CN(C)CCc1cc#ccc1.F; energy change 75 ± 1 kcal/mol, barrier 100 ± 1 kcal/mol  (loss of hydrogen fluoride)


From [N-]=[N+]=NC(=O)CCBr
1. BrCCc1nnno1; energy change 14 ± 1 kcal/mol, barrier 19 ± 1 kcal/mol  (ring closure (ring of 5))
2. N#N.O=C=NCCBr; energy change -53 ± 1 kcal/mol, barrier 28 ± 1 kcal/mol  (loss of nitrogen)
3. Br.C=CC(=O)N=[N+]=[N-]; energy change 20 ± 1 kcal/mol, barrier 58 ± 1 kcal/mol  (loss of hydrogen bromide)
4. O=C=CCBr.[N-]=[N+]=N; energy change 35 ± 1 kcal/mol, barrier 61 ± 1 kcal/mol
5. O=C1CCN=[N+]=N1.[Br-]; energy change 71 ± 2 kcal/mol, barrier 77 ± 2 kcal/mol  (loss of bromide)
6. O=C1CCN(Br)N=N1; energy change 37 ± 1 kcal/mol, barrier 86 ± 1 kcal/mol


From C#CCCCCC=C
1. CC1C=C=CCCC1; energy change -8 ± 1 kcal/mol, barrier 49 ± 1 kcal/mol
2. C=C=C.C=CCC=C; energy change 24 ± 1 kcal/mol, barrier 59 ± 1 kcal/mol
3. C#CCC1CCCC1; energy change -16 ± 1 kcal/mol, barrier 102 ± 1 kcal/mol


From N#CCCc1cccs1
1. C=C=NC1C=CSC1=C; energy change 51 ± 1 kcal/mol, barrier 63 ± 1 kcal/mol  ([3,3] sigmatropic shift)
2. C1=C[C@]23CCC2=N[C@H]1S3; energy change 61 ± 1 kcal/mol, barrier 71 ± 1 kcal/mol
3. C=CC#N.c1ccsc1; energy change 26 ± 1 kcal/mol, barrier 79 ± 2 kcal/mol
4. N#CC[C@H]1[C@@H]2C=CS[C@@H]21; energy change 27 ± 1 kcal/mol, barrier 83 ± 2 kcal/mol
5. N#C[C@H]1C[C@@]12C=CCS2; energy change 28 ± 1 kcal/mol, barrier 83 ± 1 kcal/mol
6. N#CC/C=C1/C=CCS1; energy change 15 ± 1 kcal/mol, barrier 96 ± 1 kcal/mol  ([1,5] hydrogen shift)
7. C#N.C=Cc1cccs1; energy change 28 ± 1 kcal/mol, barrier 103 ± 1 kcal/mol  (loss of hydrogen cyanide)
8. C=C=CC(=S)CCC#N; energy change 44 ± 1 kcal/mol, barrier 108 ± 1 kcal/mol


From O=C(O)CCCc1ccc(F)cc1
1. CCCc1ccc(F)cc1.O=C=O; energy change -4 ± 1 kcal/mol, barrier 79 ± 1 kcal/mol  (loss of carbon dioxide)
2. O=C(O)[C@H]1CC[C@H]2C=CC(F)=C[C@@H]21; energy change 22 ± 1 kcal/mol, barrier 83 ± 2 kcal/mol


From CS(=O)(=O)CCOc1ccccc1
1. CS(=O)(=O)CC=O.c1ccccc1; energy change 9 ± 1 kcal/mol, barrier 107 ± 1 kcal/mol
2. CS(=O)(=O)CCOC1=C=CC=CC1; energy change 71 ± 1 kcal/mol, barrier 112 ± 1 kcal/mol


From OCCCCC1CO1
1. O=CCCCCCO; energy change -21 ± 1 kcal/mol, barrier 61 ± 2 kcal/mol
2. CC(=O)CCCCO; energy change -29 ± 1 kcal/mol, barrier 63 ± 2 kcal/mol
3. OC/C=C\CCCO; energy change -9 ± 1 kcal/mol, barrier 63 ± 1 kcal/mol
4. C=CCCC1CO1.O; energy change 11 ± 1 kcal/mol, barrier 72 ± 1 kcal/mol  (loss of water)
5. C=CCOCCCO; energy change -3 ± 1 kcal/mol, barrier 96 ± 2 kcal/mol
6. OCCCC1COC1; energy change 0 ± 1 kcal/mol, barrier 97 ± 1 kcal/mol


From COC(=O)CCN[N+](=O)[O-]
1. COC(=O)CC/N=[N+](\[O-])O; energy change 11 ± 1 kcal/mol, barrier 41 ± 1 kcal/mol  ([1,3] hydrogen shift)
2. COC(=O)CC=N.O=NO; energy change 5 ± 1 kcal/mol, barrier 56 ± 1 kcal/mol
3. COC(=O)CCNON=O; energy change 23 ± 1 kcal/mol, barrier 67 ± 2 kcal/mol  ([1,2] shift of a group)
4. COC(=O)CCO[N+](=N)[O-]; energy change 17 ± 1 kcal/mol, barrier 74 ± 1 kcal/mol  ([1,3] shift of a group)
5. COC1([N+](=O)[O-])CCNO1; energy change 41 ± 1 kcal/mol, barrier 86 ± 1 kcal/mol


From NC(=O)CCON=O
1. N=O.NC(=O)CC=O; energy change 12 ± 2 kcal/mol, barrier 42 ± 1 kcal/mol
2. O=NNC(=O)CCO; energy change 1 ± 1 kcal/mol, barrier 43 ± 1 kcal/mol
3. N=C(O)CCON=O; energy change 12 ± 1 kcal/mol, barrier 46 ± 1 kcal/mol  ([1,3] hydrogen shift)
4. C=CC(N)=O.O=NO; energy change 16 ± 1 kcal/mol, barrier 55 ± 1 kcal/mol
5. C=C(N)ON=O.C=O; energy change 48 ± 1 kcal/mol, barrier 59 ± 1 kcal/mol  (loss of formaldehyde)
6. N/C(O)=C/CON=O; energy change 20 ± 1 kcal/mol, barrier 65 ± 1 kcal/mol  ([1,3] hydrogen shift)
7. CCON=O.N=C=O; energy change 15 ± 1 kcal/mol, barrier 87 ± 1 kcal/mol  (loss of isocyanic acid)


From CSCCC(C)(C)C
1. C=CC(C)(C)C.CS; energy change 23 ± 1 kcal/mol, barrier 69 ± 2 kcal/mol  (loss of methanethiol)